Easiest reactions found, calculated (gas phase, no zero-point energy; ±3 kJ/mol)

**CC(=O)/C(O)=C(\C)N=N**

| product | reaction energy (kJ/mol) | barrier (kJ/mol) |
|---|---|---|
| CC(=O)C(=O)/C(C)=N\N | -31 | 10 |